Isomers by computed energy, kcal/mol (gas phase, no zero-point energy; best shapes found)

isomer,energy
C/C(S)=C(\C(=O)CCl)N(C)S,0.0
CC(=S)C(C(=O)CCl)N(C)S,1.1 ± 0.8
CC(=S)/C(=C(\O)CCl)N(C)S,3.4 ± 0.8
CN(S)[C@]12S[C@@]1(C)O[C@@H]2CCl,16.7 ± 0.8
CN(S)C1=C(CCl)OC1(C)S,21.6 ± 0.8

isomer,energy
CCC[C@]1(C)C[C@@H](C)C1=O,0.0
C=CC(=O)C(C)(C)CCC,0.3 ± 0.4
C=C=C(O)C(C)(C)CCC,24.5 ± 0.4

isomer,energy
CC[C@H]1B(N)OC[C@H]1C,0.0
CC[C@H]1BNOC[C@H]1C,78.7 ± 0.6
C=C(C)C(BNO)CC,89.2 ± 0.6
CCC1[BH-]2N[O+]2CC1C,99.0 ± 0.6
B=NOCC(C)CCC,113.7 ± 0.6

isomer,energy
O/[NH+]=C\CCl,0.0
[OH2+]/N=C\CCl,20.8 ± 0.4
[OH+]=NCCCl,43.1 ± 0.4